Lowest calculated barriers found (gas phase, no zero-point energy; products apart; machine-learned potential)

reaction, barrier, reaction energy (kcal/mol)
CCC(/C=C\S)=C(\C)NC>>CC[C@H]1C=CS[C@@]1(C)NC,21.2 ± 0.7,-14.0 ± 0.8
CCC(/C=C\S)=C(\C)NC>>C.CCC(=C=NC)/C=C\S,104.0 ± 2.1,26.1 ± 0.7